Loss of ammonia: 12 computed examples (gas phase, no zero-point energy; products apart; closed-shell steps only; machine-learned potential, ±0.6 kcal/mol)

reaction energy, barrier in kcal/mol
- C=CCN(C)C(N)(N)[SiH2]F → C=CCN(C)C(=N)[SiH2]F.N: 1, 46
- C=C=C(NN)C(=C)Cl → C#CC(=N)C(=C)Cl.N: -9, 56
- NC1C=CNC(N)(N)C1 → N.N=C1CC(N)C=CN1: 7, 58
- C[Si](C)(CON)C(S)S → C[Si](C)(C=O)C(S)S.N: -26, 63
- C=NCC(C)(N)OCC → C=N/C=C(\C)OCC.N: 12, 66
- CC(N)(C#N)CP → C/C(C#N)=C\P.N: 15, 69
- CB(N)C(N)CN → CB(N)/C=C/N.N: 4, 72
- COC#CC(C)N → C=CC#COC.N: 14, 72
- CN(C)CC(N)CBr → CN(C)/C=C\CBr.N: 15, 73
- CCN1S[C@H](N)C[C@@H]1C → CCN1SC=CC1C.N: 14, 73
- CN1CCC(C)(N)C1 → C=C1CCN(C)C1.N: 18, 74
- C=C(C)CCCCN → C=CCCC(=C)C.N: 14, 74